Retro-[2+2] cycloaddition, calculated barrier and reaction energy (gas phase, no zero-point energy; products apart; closed-shell steps only)

barrier, reaction energy in kJ/mol
- CON(S)[C@@]1(C)O[C@H](O)S1 → CON(S)C(C)=S.O=CO: 107 ± 3, -38 ± 3
- C=C=C(C)[C@@H]1N[C@@H](CC)N1C → C=C=C(C)/C=N/C.CCC=N: 228 ± 3, +6 ± 3
- CC(C)(Cl)C1=CCO1 → C#CC(C)(C)Cl.C=O: 320 ± 2, +99 ± 2
- Cl[C@@H]1N[C@@H]2CN12 → C1=NC1.N=CCl: 193 ± 2, +62 ± 2
- O=C(Cl)C(=O)N1CCO1 → C=NC(=O)C(=O)Cl.C=O: 167 ± 9, -81 ± 3
- CCCC1(S)ON(C)C1=O → CCCC(=O)S.CN=C=O: 189 ± 9, -184 ± 3